Calculated reaction energies (gas phase, no zero-point energy; products apart; closed-shell steps only; ±0.6 kcal/mol)

reactant: CC([O:3][C:2](C)(CN)N=[CH2:1])=[CH2:4]
product: CC(=[O:3])[CH2:4][CH2:1]/N=[C:2](/C)CN
bonds: broken C2–O3; formed C1–C4
reaction energy: -23 kcal/mol

reactant: C=C(C)O[C:2](C)(N=[CH2:1])[CH2:3][NH2:4]
product: C=C(C)O/[C:2](C)=N\[CH3:1].[CH2:3]=[NH:4]
bonds: broken C2–C3, N4–H5; formed C1–H5
reaction energy: 14 kcal/mol

* * *

reactant: CN=C=C(C)[C:1](S)([OH:2])[Cl:3]
product: CN=C=C(C)[C:1](S)=[O:2].[ClH:3]
bonds: broken C1–Cl3, O2–H4; formed Cl3–H4
reaction energy: -6 kcal/mol

reactant: CN=C=C(C)[C:1](O)([SH:2])[Cl:3]
product: CN=C=C(C)[C:1](O)=[S:2].[ClH:3]
bonds: broken C1–Cl3, S2–H4; formed Cl3–H4
reaction energy: -4 kcal/mol

reactant: CN=C=C(C)[C:1](Cl)([OH:2])[SH:3]
product: CN=C=C(C)[C:1](Cl)=[O:2].[SH2:3]
bonds: broken C1–S3, O2–H4; formed S3–H4
reaction energy: -4 kcal/mol

reactant: C[N:1]=C=[C:2](C)[C:3](S)(Cl)[OH:4]
product: C[NH:1]C#[C:2]C.S[C:3](Cl)=[O:4]
bonds: broken C2–C3, O4–H5; formed N1–H5
reaction energy: 18 kcal/mol

reactant: CN=C=C(C)[C:1](Cl)([OH:2])[SH:3]
product: CN=C=C(C)[C:1](Cl)=[S:3].[OH2:2]
bonds: broken C1–O2, S3–H4; formed O2–H4
reaction energy: 2 kcal/mol

* * *

reactant: O[CH:1]1C=N[O:2][CH2:3][O:4]1
product: O/[CH:1]=C/N=[O:2].[CH2:3]=[O:4]
bonds: broken C1–O4, O2–C3
reaction energy: 37 kcal/mol

reactant: O[CH:1]1[CH:2]=[N:3][O:4][CH2:5][O:6]1
product: O[CH:1]=[O:6].[CH:2]#[N:3].[O:4]=[CH2:5]
bonds: broken C1–C2, N3–O4, C5–O6
reaction energy: -16 kcal/mol

reactant: C1=NOC[O:3][CH:2]1[OH:1]
product: C(=N/OC[OH:3])/[CH:2]=[O:1]
bonds: broken O1–H4, C2–O3; formed O3–H4
reaction energy: 4 kcal/mol

reactant: C1OC([OH:1])[CH:2]=[N:3]O1
product: C1O[C@H]2[O:1][C@H:2]2[NH:3]O1
bonds: broken O1–H4; formed O1–C2, N3–H4
reaction energy: 22 kcal/mol

reactant: OC1OCO[N:2]=[CH:1]1
product: OC1OCO[NH:2][C:1]1
bonds: broken C1–H3; formed N2–H3
reaction energy: 36 kcal/mol

* * *

reactant: C/C(=C1/OCC[P:2]1[O:3]N)[OH:1]
product: CC(C1=[P:2]CCO1)=[O:1].N[OH:3]
bonds: broken O1–H4, P2–O3; formed O3–H4
reaction energy: 24 kcal/mol

reactant: C/C([OH:1])=[C:2]1/OCCP1ON
product: CC(=[O:1])[CH:2]1OCCP1ON
bonds: broken O1–H3; formed C2–H3
reaction energy: -1 kcal/mol

reactant: C/C(O)=C1\P(ON)[CH2:3][CH2:2][O:1]1
product: C/C(O)=C(\P(ON)[CH:3]=[CH2:2])[OH:1]
bonds: broken O1–C2, C3–H4; formed O1–H4
reaction energy: 14 kcal/mol

reactant: NOP1CCO/C1=[C:2](/[CH3:1])[OH:3]
product: NOP1CCOC1=[C:2]=[CH2:1].[OH2:3]
bonds: broken C1–H4, C2–O3; formed O3–H4
reaction energy: 37 kcal/mol